Easiest reactions found, calculated (gas phase, no zero-point energy; relative to separate molecules; ±0.7 kcal/mol)

O=C=C1C=CCN1
* O=Cc1ccc[nH]1, energy change -41 kcal/mol   activation energy 50 kcal/mol  ([1,5] hydrogen shift)

CC(=S)OCN.N/N=C\C1=CO1
* C\C(OCN)=[S+]/C(/C=N\N)=C/[O-], energy change -56 kcal/mol   activation energy 1 kcal/mol